[1,5] shift of a group, calculated reaction energy and barrier (gas phase, no zero-point energy; closed-shell steps only)

(reaction energy, barrier; kJ/mol)
C=C/N=C\C1(C)CC1=C | C=C1CCC=NC=C1C | -168 ± 3 | 150 ± 9
CC1=NN=C(O)C1C | CC1=CC(C)(O)N=N1 | 62 ± 2 | 215 ± 2
C=C=C(F)N=C=NC | C=C(C)/C(F)=N\C#N | -166 ± 2 | 267 ± 2
CCC1(C)C=CC(C)=C1OC | CCC1=CC=C(C)C1(C)OC | 9 ± 2 | 189 ± 2
CC1(N)C=CC(F)=CO1 | CC1OC(N)=CC=C1F | -16 ± 3 | 270 ± 3
C=C/C(C)=C(/O)NC | CC/C=C(/C)C(=N)O | -70 ± 2 | 264 ± 2